Calculated reactions, lowest barriers found (gas phase, electronic energies; relative to separate molecules; products apart, ions in contact; closed-shell steps only; machine-learned potential)

Start: SC12CC=C1O[SiH2]O2
1. C=CC1=C(S)O[SiH2]O1; barrier 25.1 ± 0.6 kcal/mol, ΔE = -22.5 ± 0.6 kcal/mol  (ring opening)
2. O[SiH2]OC1=CCC1=S; barrier 33.2 ± 0.6 kcal/mol, ΔE = -21.6 ± 0.6 kcal/mol
3. C1C[C@@]23O[SiH2]O[C@@]12S3; barrier 47.3 ± 0.6 kcal/mol, ΔE = -5.4 ± 0.6 kcal/mol
4. O[SiH2]OC1=CC=C1S; barrier 67.2 ± 0.6 kcal/mol, ΔE = 22.9 ± 0.6 kcal/mol


Start: COc1ccc(/C=C(/[O-])O)cc1
1. COc1c[c-]c(C=C=O)cc1.O; barrier 57.0 ± 0.5 kcal/mol, ΔE = 53.1 ± 0.5 kcal/mol  (loss of water)
2. C=O.[O-]/C(O)=C/c1ccccc1; barrier 106.2 ± 2.1 kcal/mol, ΔE = 5.7 ± 0.5 kcal/mol  (loss of formaldehyde)


Start: NC/N=C\C(N)CS
1. NC/[NH+]=C\C(N)C[S-]; barrier 36.4 ± 0.6 kcal/mol, ΔE = 28.6 ± 0.6 kcal/mol  ([1,5] hydrogen shift)
2. N.N/C=N\C=C\CS; barrier 50.6 ± 0.6 kcal/mol, ΔE = 0.2 ± 0.6 kcal/mol  (loss of ammonia)
3. C=NCN.NC1CS1; barrier 59.1 ± 0.6 kcal/mol, ΔE = 18.8 ± 0.6 kcal/mol
4. C=N.N=CC(N)CS; barrier 60.2 ± 0.6 kcal/mol, ΔE = 16.6 ± 0.6 kcal/mol
5. CS.N/C=N\C=C\N; barrier 70.3 ± 2.1 kcal/mol, ΔE = 6.6 ± 0.6 kcal/mol  (loss of methanethiol)


Start: CCNSN
1. CCN=S.N; barrier 54.4 ± 0.3 kcal/mol, ΔE = 26.8 ± 2.0 kcal/mol  (loss of ammonia)


Start: CCC(C)(C)C=C=N
1. C=C.CC(C)=CC=N; barrier 60.6 ± 0.6 kcal/mol, ΔE = 16.5 ± 0.6 kcal/mol  (loss of ethylene)
2. CC[C@]1(C)C[C@H]1C=N; barrier 64.9 ± 2.1 kcal/mol, ΔE = -0.8 ± 0.6 kcal/mol
3. CCC(C)(C)CC#N; barrier 66.1 ± 0.6 kcal/mol, ΔE = -27.8 ± 0.6 kcal/mol
4. CC.CC(C)=CC#N; barrier 80.0 ± 0.6 kcal/mol, ΔE = -8.3 ± 0.6 kcal/mol  (loss of ethane)
5. CC1(C)C=C(N)CC1; barrier 82.0 ± 0.6 kcal/mol, ΔE = -23.6 ± 0.6 kcal/mol
6. CCC(C)(C)C#CN; barrier 85.9 ± 0.6 kcal/mol, ΔE = 11.7 ± 0.6 kcal/mol
7. CC/C(C)=C\C(C)=N; barrier 87.2 ± 0.6 kcal/mol, ΔE = -11.4 ± 0.6 kcal/mol  ([1,3] shift of a group)


Start: CC/N=C\NP.NOC1NC1=O
1. CC/N=C\NOC1NC1=O.NP; barrier 54.4 ± 0.8 kcal/mol, ΔE = 0.9 ± 0.8 kcal/mol


Start: CC(=S)N1CC=CC1
1. C=CC1CN=C(C)S1; barrier 57.8 ± 0.6 kcal/mol, ΔE = 2.0 ± 0.6 kcal/mol  ([3,3] sigmatropic shift)
2. C1=CCN=C1.CC=S; barrier 69.1 ± 0.6 kcal/mol, ΔE = 29.7 ± 0.6 kcal/mol
3. C=C1SC2CCN1C2; barrier 75.4 ± 0.6 kcal/mol, ΔE = 9.3 ± 0.6 kcal/mol


Start: N=C1NC=C1F.O=CCC(=O)F
1. NC1=[NH+]C=C1F.O=C/C=C(\[O-])F; barrier 15.2 ± 0.9 kcal/mol, ΔE = 14.8 ± 0.9 kcal/mol  (hydrogen transfer between molecules)
2. N=C1N=C[C@]1(F)[C@](O)(F)CC=O; barrier 28.5 ± 0.8 kcal/mol, ΔE = -16.9 ± 0.8 kcal/mol  (addition)


Start: CCC1=C=CN=N1
1. C1=NN=C2CCC12; barrier 10.5 ± 2.1 kcal/mol, ΔE = -54.3 ± 2.1 kcal/mol
2. CCC#C[CH-][N+]#N; barrier 17.1 ± 2.1 kcal/mol, ΔE = -42.1 ± 2.1 kcal/mol  (ring opening)
3. CCC1=NN=C=C1; barrier 61.6 ± 2.1 kcal/mol, ΔE = -11.4 ± 2.1 kcal/mol  ([1,5] hydrogen shift)


Start: C#C/C(=N\C)C(N)CCl
1. C=C=C(N=C)C(N)CCl; barrier 43.1 ± 0.6 kcal/mol, ΔE = 2.2 ± 0.6 kcal/mol  ([1,5] hydrogen shift)
2. C=C=C=NC.N=CCCl; barrier 56.4 ± 0.6 kcal/mol, ΔE = 31.9 ± 0.6 kcal/mol
3. C/N=C1\C=CNC1CCl; barrier 85.0 ± 0.6 kcal/mol, ΔE = -34.0 ± 0.6 kcal/mol
4. CNC1=C=CNC1CCl; barrier 85.4 ± 0.6 kcal/mol, ΔE = 12.0 ± 0.6 kcal/mol


Start: CO[C@](N)(S)[C@@H](C)S
1. CO[C@]([NH3+])([S-])[C@@H](C)S; barrier 31.3 ± 0.6 kcal/mol, ΔE = 16.0 ± 0.6 kcal/mol  ([1,3] hydrogen shift)
2. COC(=N)C(C)S.S; barrier 32.9 ± 0.6 kcal/mol, ΔE = 5.6 ± 0.6 kcal/mol  (loss of hydrogen sulfide)
3. CC(S)C(=N)S.CO; barrier 58.7 ± 0.6 kcal/mol, ΔE = 12.6 ± 0.6 kcal/mol  (loss of methanol)
4. C/C(S)=C(/N)S.CO; barrier 59.3 ± 0.6 kcal/mol, ΔE = 14.8 ± 0.6 kcal/mol  (loss of methanol)
5. C=CC(N)(S)OC.S; barrier 66.6 ± 0.6 kcal/mol, ΔE = 24.1 ± 0.6 kcal/mol  (loss of hydrogen sulfide)


Start: C/C=C(/CO)PC
1. C[C@H]1[C@H](CO)P1C; barrier 52.9 ± 2.1 kcal/mol, ΔE = -2.1 ± 0.5 kcal/mol
2. CCC1(PC)CO1; barrier 69.8 ± 0.5 kcal/mol, ΔE = 11.0 ± 0.5 kcal/mol
3. C=C=CC.CPO; barrier 70.0 ± 0.5 kcal/mol, ΔE = 18.5 ± 0.5 kcal/mol
4. C.C=CC(=P)CO; barrier 74.7 ± 0.5 kcal/mol, ΔE = 21.0 ± 0.5 kcal/mol  (loss of methane)
5. C=CC(=C)PC.O; barrier 82.8 ± 0.5 kcal/mol, ΔE = 10.3 ± 0.5 kcal/mol  (loss of water)